Calculated relative energies of isomers, kcal/mol (gas phase, electronic energies; best shapes found; machine-learned potential)

CC(=O)/C(S)=C(/C)CF < CC(=C\F)/C(S)=C(/C)O < C=C(CF)/C(S)=C(/C)O < C/C(O)=C1/SC1(C)CF < C/C(CF)=C1\SC1(C)O < C[C@]1(O)C(=S)[C@]1(C)CF
0.0, 6.8 ± 0.6, 10.8 ± 0.6, 11.8 ± 0.6, 12.3 ± 0.6, 29.5 ± 0.6

N=C(C=O)[SiH](N)O < N/C=C(/N=O)[SiH2]O < NC1ON=C1[SiH2]O
0.0, 69.3 ± 0.5, 71.3 ± 0.5

C/C=C1\CCSC1(C)O < C=C[C@]1(CC)S[C@]1(C)O < C=C/C(=C\C)C(C)(O)S < C[C@H]1CC=C1[C@](C)(O)S
0.0, 13.1 ± 0.6, 19.7 ± 0.6, 25.5 ± 0.6

CC(F)(C=N)OC=O < CC1(F)C=NOCO1 < CC(=O)/C=N\OCF < [CH]OC(C)(F)/C=N\O
0.0, 34.5 ± 0.6, 41.0 ± 0.6, 106.5 ± 0.6

C[C@H]1CCC[C@@]1(C)CN < C=C(CN)C(C)CCC < C=C(CN)CCCCC
0.0, 15.7 ± 0.6, 15.8 ± 0.6

CC1(C(=O)C(F)=S)COC1 < CC1(C2(F)SC2=O)COC1 < CC1(C23O[S+]2[C-]3F)COC1
0.0, 4.1 ± 0.7, 36.8 ± 0.7

C=C1C[C@]2(P)[C@H](N)[C@]12SCC < C=C=C(SCC)C(N)C(=C)P < C=C=C(SCC)[C@H]1N[C@@]1(C)P < C=C/C(=[S+]/CC)C(N)C(=C)[PH-]
0.0, 5.4 ± 0.8, 12.2 ± 0.8, 23.8 ± 2.2

C=C[C@H]1C[C@]1(C#N)NC < C=CC(C)C1=NCC1=N < C=C[C@H]1C[C@]12NCC2=N
0.0, 9.0 ± 0.6, 22.1 ± 0.6

O=C1C=C(C2CC2)OC1NO < O=C1C=C(C2CC2)ONC1O < O=C(C#CC1CC1)C(O)NO
0.0, 0.6 ± 0.8, 32.7 ± 0.8

Clc1c[nH]cn1 < ClC1=NCN=C1 < N=C1C=NC1Cl < N=C1C=C(Cl)N1 < ClC1=NCN[C]1 < N=CC1N=C1Cl < N=C[CH-][N+]#CCl < ClC1=N[C@H]2N[C@@H]12 < Cl[C@@]12C=N[C@@H]1N2 < Cl[C@]12N=C[C@H]1N2
0.0, 13.9 ± 0.4, 42.9 ± 0.4, 43.2 ± 0.4, 49.4 ± 0.4, 55.1 ± 0.4, 63.0 ± 0.4, 69.2 ± 0.4, 75.5 ± 0.4, 75.6 ± 0.4